Calculated reactions, lowest barriers found (gas phase, electronic energies; reactants and products apart; closed-shell steps only)

CC(C)CN=S.CNC(Cl)N=O

| product | barrier (kcal/mol) | reaction energy (kcal/mol) |
|---|---|---|
| CNC(Cl)NOS/N=C/C(C)C | 12 ± 2 | -36 ± 2 |

---

C=NC1=NSSCC1

| product | barrier (kcal/mol) | reaction energy (kcal/mol) |
|---|---|---|
| C1CC2=NCN2SS1 | 30 ± 1 | 12 ± 1 |
| C=CSSN=C=NC | 67 ± 1 | 19 ± 1 |
| C=NC(CC=S)N=S | 80 ± 1 | 49 ± 2 |

---

C=C1CN1C#N.CC(Cl)=C=N

| product | barrier (kcal/mol) | reaction energy (kcal/mol) |
|---|---|---|
| C[C@](Cl)(C#N)[C@@]1(C)CN1C#N | 17 ± 1 | -63 ± 1 |
| C[C@](Cl)(C#N)C[C@H]1CN1C#N | 19 ± 1 | -63 ± 1 |

---

C=CC(=O)CO.O=COC(O)Cl

| product | barrier (kcal/mol) | reaction energy (kcal/mol) |
|---|---|---|
| OCC1=CCO[C@H](O[C@H](O)Cl)O1 | 33 ± 1 | -1 ± 1 |
| C=C/C(=C/O)O[C@H](O)O[C@H](O)Cl | 39 ± 1 | 4 ± 1 |
| C=CC(=O)COC=O.OC(O)Cl | 39 ± 1 | -2 ± 1 |
| C/C=C(/CO)OC(=O)OC(O)Cl | 45 ± 1 | -16 ± 1 |

---

COCC(=S)Cl.N#C/N=C/CCl

| product | barrier (kcal/mol) | reaction energy (kcal/mol) |
|---|---|---|
| COC[C@]1(Cl)N=C=N[C@H](CCl)S1 | 16 ± 1 | 2 ± 1 |
| CO/C=C(\Cl)SC(CCl)NC#N | 20 ± 1 | -22 ± 1 |
| COCC(=S)N=C=NC(Cl)CCl | 43 ± 1 | -17 ± 1 |
| N=C=NC(CCl)COCC(=S)Cl | 74 ± 1 | -21 ± 1 |

---

CC1(C(Cl)(Cl)Br)CC1

| product | barrier (kcal/mol) | reaction energy (kcal/mol) |
|---|---|---|
| CC1([C-](Cl)[Br+]Cl)CC1 | 57 ± 2 | 48 ± 1 |
| C[C@]1(Cl)CC[C@]1(Cl)Br | 59 ± 1 | -11 ± 1 |
| C=CC(C)C(Cl)(Cl)Br | 68 ± 1 | -4 ± 1 |
| C=C(CC)C(Cl)(Cl)Br | 79 ± 2 | -3 ± 1 |